Calculated reactions, lowest barriers found (gas phase, no zero-point energy; reactants and products apart; closed-shell steps only; ±0.6 kcal/mol)

Reactant: C#CB(COC)C(C)C
Product: C#CBCOC.C=CC
Barrier: 33.0 kcal/mol
Reaction energy: 33.8 kcal/mol

* * *

Reactant: C=C(O)/C=C(/N)CC
Product: C=C([O-])CC(=[NH2+])CC
Barrier: 55.0 kcal/mol
Reaction energy: 27.6 kcal/mol

Reactant: C=C(O)/C=C(/N)CC
Product: C[C@H]1CC(O)=C[C@H]1N
Barrier: 96.3 kcal/mol
Reaction energy: -8.7 kcal/mol

* * *

Reactant: CC=S.NNC1C=C1
Product: C=CS[C@H]1C[C@H]1NN
Barrier: 14.9 kcal/mol
Reaction energy: -44.9 kcal/mol

Reactant: CC=S.NNC1C=C1
Product: C[C@H](S)[C@H]1C=C1NN
Barrier: 18.9 kcal/mol
Reaction energy: -30.1 kcal/mol

* * *

Reactant: C=CC(C)N(N)CO
Product: C/C=C/C.N/N=C/O
Barrier: 48.7 kcal/mol
Reaction energy: 3.9 kcal/mol

Reactant: C=CC(C)N(N)CO
Product: CC1CCOCN1N
Barrier: 71.5 kcal/mol
Reaction energy: -11.6 kcal/mol

Reactant: C=CC(C)N(N)CO
Product: C[C@H]1NN(CO)[C@@H]1C
Barrier: 74.3 kcal/mol
Reaction energy: 4.3 kcal/mol

Reactant: C=CC(C)N(N)CO
Product: C=CC(C)N([NH3+])[CH-]O
Barrier: 78.6 kcal/mol
Reaction energy: 73.8 kcal/mol